Loss of acetaldehyde: 5 computed examples (gas phase, no zero-point energy; products apart; closed-shell steps only; from a machine-learned potential, ±0.6 kcal/mol)

barrier, reaction energy in kcal/mol
CCOC(=C=C=S)CC → CC=O.CCC#CC=S: 57.5, 19.7
CC(=O)C(F)/C(F)=C\O → CC=O.O=C/C(F)=C/F: 62.7, 20.9
CCOC(CCl)C(=N)F → CC=O.N/C(F)=C/CCl: 60.0, 11.1
CC(=O)C1(C)COCN=C1S → CC1=COCN=C1S.CC=O: 71.6, 22.5
CCOC(C)C#CBr → CC=C=CBr.CC=O: 44.6, -1.7